Loss of water: 4 computed examples (gas phase, no zero-point energy; products apart; closed-shell steps only; ±0.6 kcal/mol)

barrier, reaction energy in kcal/mol
- CC/C(=C\PNO)OC → CC/C(=C\P=N)OC.O: 52.6, -32.7
- C/C(=C\F)CC(C)O → C/C=C/C(C)=C/F.O: 71.3, 10.6
- OCCCCO[SiH3] → C=CCCO[SiH3].O: 73.5, 13.2
- C=C(Cl)C(C)(O)CCC → C=C(Cl)C(=C)CCC.O: 74.1, 13.6